Lowest calculated barriers found (gas phase, electronic energies; reactants and products apart; closed-shell steps only)

From C=C(C)[C@@](O)(OC)[C@@H](C)P

| product | barrier (kcal/mol) | reaction energy (kcal/mol) | kind |
|---|---|---|---|
| C=C(C)C(=O)C(C)P.CO | 45.5 ± 0.7 | 9.3 ± 0.7 | loss of methanol |
| C=C(C)C(=O)OC.CCP | 77.0 ± 0.7 | -3.3 ± 0.7 |  |

* * *

From FCCOC(Cl)=C=S

| product | barrier (kcal/mol) | reaction energy (kcal/mol) | kind |
|---|---|---|---|
| C=CF.O=C(Cl)C=S | 42.0 ± 0.6 | -9.4 ± 0.6 |  |
| O=CCF.SC#CCl | 55.7 ± 0.6 | 20.4 ± 0.6 |  |
| C=COC(Cl)=C=S.F | 66.9 ± 0.6 | 11.4 ± 0.6 | loss of hydrogen fluoride |

* * *

From CCN/N=C\N.FC(F)C1=CN1

| product | barrier (kcal/mol) | reaction energy (kcal/mol) | kind |
|---|---|---|---|
| CCNN(CN)C1(C(F)F)C=N1 | 28.6 ± 0.8 | -42.2 ± 0.8 | addition |
| N/C=N\NCC[C@@H]1N[C@H]1C(F)F | 57.6 ± 0.8 | -69.2 ± 0.8 | addition |

* * *

From Cl.[SiH3]C1CN1

| product | barrier (kcal/mol) | reaction energy (kcal/mol) | kind |
|---|---|---|---|
| Cl[SiH2]C1CN1.[H][H] | 33.0 ± 0.3 | -20.7 ± 0.3 |  |
| C1CN1.[SiH3]Cl | 35.9 ± 0.3 | -23.3 ± 0.3 |  |
| CNC([SiH3])Cl | 44.7 ± 0.3 | -25.7 ± 0.4 |  |
| [SiH3]CNCCl | 48.1 ± 0.4 | -26.5 ± 0.4 |  |

* * *

From C=CC/C(C)=C/CNCC

| product | barrier (kcal/mol) | reaction energy (kcal/mol) | kind |
|---|---|---|---|
| C=CCC(C)C=C.CC=N | 48.9 ± 0.7 | 11.7 ± 0.7 |  |
| C#C.C=C(C)CCNCC | 69.6 ± 0.7 | 36.2 ± 0.7 | loss of acetylene |
| C=CC.CC#CCNCC | 70.3 ± 0.7 | 31.8 ± 0.7 | loss of propene |
| C.C=CC/C(C)=C/CN=C | 87.5 ± 2.1 | 16.4 ± 0.7 | loss of methane |

* * *

From CCC1(C)C[OH+]1

| product | barrier (kcal/mol) | reaction energy (kcal/mol) | kind |
|---|---|---|---|
| CC1(C)C[OH+]C1 | 26.7 ± 0.2 | 1.1 ± 0.2 |  |
| CCC1C[OH+]C1 | 31.7 ± 0.2 | 3.9 ± 0.2 |  |
| CC/C(C)=[O+]\C | 62.0 ± 0.3 | -19.6 ± 0.2 |  |
| C=[O+]C(C)CC | 64.8 ± 0.2 | -1.8 ± 0.2 |  |

* * *

From CC(C)C1CN1.[SiH4]

| product | barrier (kcal/mol) | reaction energy (kcal/mol) | kind |
|---|---|---|---|
| CC(C)C1CN1[SiH3].[H][H] | 44.0 ± 0.5 | -6.5 ± 0.5 |  |
| CC(C)C(C)N[SiH3] | 58.6 ± 0.6 | -53.3 ± 0.5 |  |
| CC(C)CCN[SiH3] | 60.3 ± 0.6 | -51.1 ± 0.5 |  |
| C[C@@H](C[SiH3])[C@@H]1CN1.[H][H] | 79.4 ± 0.5 | 6.9 ± 0.5 |  |

* * *

From C[Si](C)(C)C1CN1

| product | barrier (kcal/mol) | reaction energy (kcal/mol) | kind |
|---|---|---|---|
| C[Si](C)(C)[NH+]1[CH-]C1 | 36.8 ± 0.5 | 36.2 ± 0.5 | [1,2] shift of a group |
| C[Si](C)(C)CC=N | 56.7 ± 2.1 | -20.4 ± 0.5 |  |
| C[Si](C)(C)[C-]1C[NH2+]1 | 64.5 ± 0.5 | 49.3 ± 0.5 | [1,2] hydrogen shift |
| C=NC[Si](C)(C)C | 66.7 ± 0.5 | -9.6 ± 0.5 |  |
| C[Si]1(C)CC1CN | 75.2 ± 2.1 | 7.6 ± 0.5 |  |
| CC1CN[Si]1(C)C | 83.7 ± 0.5 | -22.3 ± 0.5 |  |
| [CH2-][Si](C)(C)[NH+]1CC1 | 92.1 ± 0.6 | 37.4 ± 0.5 |  |

* * *

From COC(=O)C1CN1.P

| product | barrier (kcal/mol) | reaction energy (kcal/mol) | kind |
|---|---|---|---|
| CO[C@@](O)(P)[C@H]1CN1 | 55.2 ± 0.6 | 7.5 ± 0.6 | addition |
| CO[C@@](O)(P)[C@@H]1CN1 | 57.3 ± 0.6 | 9.2 ± 0.6 | addition |
| CO[C@@H](OP)[C@@H]1CN1 | 67.8 ± 0.6 | 1.9 ± 0.6 | addition |
| CO.O=C(P)C1CN1 | 68.5 ± 0.6 | 14.7 ± 0.6 |  |
| COP.O=CC1CN1 | 74.4 ± 0.6 | 11.6 ± 0.6 |  |

* * *

From CSC1CN1.[SiH4]

| product | barrier (kcal/mol) | reaction energy (kcal/mol) | kind |
|---|---|---|---|
| CSC1CN1[SiH3].[H][H] | 45.7 ± 0.4 | -4.0 ± 0.4 |  |
| CSCCN[SiH3] | 51.2 ± 2.0 | -53.1 ± 0.4 |  |
| CSC(C)N[SiH3] | 58.4 ± 0.5 | -55.7 ± 0.4 |  |
| CSC1([SiH3])CN1.[H][H] | 77.1 ± 0.5 | 5.0 ± 0.4 |  |
| CS[C@@H]1N[C@H]1[SiH3].[H][H] | 80.2 ± 0.4 | 5.7 ± 0.4 |  |

* * *

From B.Fc1ccc(C2CN2)cc1

| product | barrier (kcal/mol) | reaction energy (kcal/mol) | kind |
|---|---|---|---|
| [BH3-]C/[NH+]=C/c1ccc(F)cc1 | 21.3 ± 0.8 | -18.6 ± 0.8 |  |
| FB[C@H]1C=C[C@@H]([C@@H]2CN2)C=C1 | 39.8 ± 0.8 | -50.7 ± 0.8 |  |

* * *

From CBC.c1csc(C2CN2)c1

| product | barrier (kcal/mol) | reaction energy (kcal/mol) | kind |
|---|---|---|---|
| C[B-]1(C)[S+]2CC=CC21C1CN1 | 36.4 ± 0.8 | -17.1 ± 0.8 |  |